Isomers by computed energy, kJ/mol (electronic energies, gas phase; best shapes found; ±2 kJ/mol)

N=C1CCSC1N  0
CCSC(N)C#N  26
N=CC(=N)CCS  57
N[C@]12CCS[C@H]1N2  63
N/C=C(\N)CC=S  74
N=C(CN)CC=S  76
N[C-]1[S+]2CCC12N  230

NC[C@H](CF)N[C@@H](N)S  0
NC[C@H](CF)[NH2+][C@@H](N)[S-]  49
NC[C@H](CF)N[C@@H]([NH3+])[S-]  54

CC=C=CC(=[OH+])C1CCC1  0
CC#CCC(=[OH+])C1CCC1  16
CC#C/C=C(\[OH2+])C1CCC1  120

C=C[OH+][Si](C)(C)C  0
C[Si](C)(C)CC=[OH+]  15
CC(=[OH+])[Si](C)(C)C  33
C[Si](C)(C)/C=C/[OH2+]  148